Loss of hydrogen fluoride: 10 computed examples (gas phase, electronic energies; products apart; closed-shell steps only; machine-learned potential, ±0.6 kcal/mol)

(reaction energy, barrier; kcal/mol)
- CC=C=CCC(C)F → CC=C=C/C=C/C.F: 11.3, 59.6
- C#C/C(N)=C1\CC1F → C#CC(N)=C1C=C1.F: 32.3, 74.5
- CC1=C=C[C@@H](F)[C@](C)(F)O1 → CC1=C=CC(F)=C(C)O1.F: 14.3, 55.6
- C[C@@H]1OCC[C@@]1(C)F → C=C1CCOC1C.F: 17.6, 57.7
- O=NCC(F)(F)Cl → F.O=N/C=C(/F)Cl: 18.6, 67.5
- C[C@@H]1[C@H](Cl)C(N)=CC[C@]1(C)F → CC1=CC=C(N)[C@@H](Cl)[C@H]1C.F: 11.2, 61.4
- C/C=N/C(O)(F)CC → C/C=N/C(O)=C\C.F: 20.7, 45.1
- CN1[C@@H](F)C[C@@H]1C=O → CN1C=CC1C=O.F: 24.4, 45.6
- CCC(C)(F)C#CNC → CCC(C)=C=C=NC.F: 11.5, 53.5
- CCC(N)(F)C(=C=S)SS → CCC(=N)C(=C=S)SS.F: 11.2, 42.6